Easiest reactions found, calculated (gas phase, no zero-point energy; machine-learned potential)

Reactions of O=C1C2=COC12[SiH3]

| product | barrier (kJ/mol) | reaction energy (kJ/mol) | kind |
|---|---|---|---|
| O=CC1=C([SiH3])C1=O | 57 ± 2 | -217 ± 2 | ring opening |

Reactions of NC1=C(C=O)ON1

| product | barrier (kJ/mol) | reaction energy (kJ/mol) | kind |
|---|---|---|---|
| N=C(N)C(=O)C=O | 69 ± 9 | -258 ± 2 | ring opening |
| N=C1NO/C1=C/O | 70 ± 2 | 3 ± 2 | [1,5] hydrogen shift |
| NC1=NO/C1=C\O | 245 ± 2 | -20 ± 2 | [1,5] hydrogen shift |